Calculated reactions, lowest barriers found (gas phase, no zero-point energy; relative to the pair in contact; products in contact; machine-learned potential, ±3 kJ/mol)

# N#CCO.O=[N+]=O

| product | barrier (kJ/mol) | reaction energy (kJ/mol) | kind |
|---|---|---|---|
| N#CC=[OH+].O=[NH+][O-] | 177 | +84 | hydrogen transfer between molecules |
| N#[O+].[O-][N+]#CCO | 182 | +41 | substitution at oxygen |
| N#CC=[OH+].O=NO | 212 | +49 | hydrogen transfer between molecules |
| O=[N+](O)/N=C1/CO1 | 222 | +84 |  |
| N#CC[OH+][O-].N#[O+] | 245 | +216 | substitution at oxygen |
| N#CCO[N+](=O)O | 254 | +97 | addition |

# N#CCC(N)=O.O=[N+]=O

| product | barrier (kJ/mol) | reaction energy (kJ/mol) | kind |
|---|---|---|---|
| N#CCC(=O)[NH2+]ON=O | 139 | +74 | addition |
| N=C(CC#[NH+])O[N+](=O)[O-] | 182 | +95 | addition |
| N#C/C=C(\N)O[N+](=O)O | 203 | +180 | addition |
| [NH+]#C/C=C(/N)O[N+](=O)[O-] | 323 | +26 | addition |

# CC(C)(C)CC#N.O=[N+]=O

| product | barrier (kJ/mol) | reaction energy (kJ/mol) | kind |
|---|---|---|---|
| CC(C)(C)CC#[N+][O-].N#[O+] | 158 | +32 | substitution at oxygen |

# N#CCCc1ccccc1.O=[N+]=O

| product | barrier (kJ/mol) | reaction energy (kJ/mol) | kind |
|---|---|---|---|
| N#CCC[C@@]12C=C[C@@H](C=C1)O[N+]2=O | 59 | +20 | [4+2] cycloaddition |

# N#CCC(F)(F)F.O=[N+]=O

| product | barrier (kJ/mol) | reaction energy (kJ/mol) | kind |
|---|---|---|---|
| N#[O+].[O-][N+]#CCC(F)(F)F | 195 | +52 | substitution at oxygen |
| O=[N+](O)N=C=CC(F)(F)F | 271 | +158 | addition |